Easiest reactions found, calculated (electronic energies, gas phase; reactants and products apart; closed-shell steps only; from a machine-learned potential)

**CCCOC(=N)PN**
* CCCO/C(N)=P\N, activation energy 216 ± 3 kJ/mol   ΔE 51 ± 2 kJ/mol  ([1,3] hydrogen shift)
* C=CC.NPC(N)=O, activation energy 236 ± 2 kJ/mol   ΔE 17 ± 2 kJ/mol  (loss of propene)
* CCCO.N#CPN, activation energy 263 ± 2 kJ/mol   ΔE 44 ± 2 kJ/mol
* CCCO.N=C=PN, activation energy 287 ± 2 kJ/mol   ΔE 149 ± 2 kJ/mol
* CCCO/C=N/PN, activation energy 372 ± 9 kJ/mol   ΔE -15 ± 2 kJ/mol

**C/C=C\OC#CN1OS1.S=C1N=CC=CS1**
* C=C[C@@H](OC#CN1OS1)[C@H]1C=CSC(=S)N1, activation energy 120 ± 5 kJ/mol   ΔE -92 ± 5 kJ/mol  (addition)
* C=C[C@@H](OC#CN1OS1)[C@@H]1C=NC(=S)SC1, activation energy 164 ± 5 kJ/mol   ΔE -58 ± 5 kJ/mol  (addition)

**C=C=NC(=C=N)C#CC=C**
* C=CC(=C=C=C=N)CC#N, activation energy 102 ± 3 kJ/mol   ΔE -112 ± 3 kJ/mol  ([3,3] sigmatropic shift)
* C=C=NC1=C=C=CCC1=N, activation energy 217 ± 3 kJ/mol   ΔE 67 ± 3 kJ/mol  (ring closure (ring of 6))

**C/C=N/OCN.NC(S)CCO**
* CCN(OCN)SC(N)CCO, activation energy 362 ± 4 kJ/mol   ΔE 10 ± 4 kJ/mol  (addition)